Calculated relative energies of isomers, kcal/mol (gas phase, no zero-point energy; best shapes found; machine-learned potential)

| isomer | energy |
|---|---|
| CS/C(N)=C/C(=O)Br | 0.0 |
| CSC(=N)CC(=O)Br | 6.4 ± 0.6 |
| CSC1(Br)CC(=O)N1 | 9.9 ± 0.6 |
| CSC(=N)/C=C(\O)Br | 11.2 ± 0.6 |
| CSC1=CC(O)(Br)N1 | 40.2 ± 0.6 |

| isomer | energy |
|---|---|
| NC(=C=O)CC(=C=O)C(O)=S | 0.0 |
| C=C(N)C(=O)O/C=C1\SC1=O | 3.6 ± 0.8 |
| C=C(N)C(=O)OC#CC(=O)S | 18.2 ± 0.8 |
| C=C(N)C(=O)OC#CC(O)=S | 20.7 ± 0.8 |
| CC(=N)C(=O)OC#CC(O)=S | 21.1 ± 0.8 |
| [NH2+]=C1CC(=C=C(O)[S-])OC1=O | 32.7 ± 2.2 |

| isomer | energy |
|---|---|
| C#CC(Cl)C#CBr | 0.0 |
| ClC1C=C1C#CBr | 4.3 ± 0.5 |
| ClC1(C#CBr)C=C1 | 9.4 ± 0.5 |

| isomer | energy |
|---|---|
| CCCCOC=O | 0.0 |
| C[C@H]1CCO[C@@H]1O | 4.0 ± 0.3 |
| CC(C=O)CCO | 11.5 ± 0.3 |
| O=CCCCCO | 13.6 ± 0.3 |

| isomer | energy |
|---|---|
| C=C=C(CC)C1=C(C)SC1 | 0.0 |
| C=C=C(CC)C(=C)C(C)=S | 2.6 ± 0.7 |
| C=C1SCC12C(C)=C2CC | 13.6 ± 0.7 |

| isomer | energy |
|---|---|
| C=C=C(Cl)C1=CCOC1=C | 0.0 |
| C#C/C(Cl)=C1\CCOC1=C | 3.3 ± 0.7 |
| C=C1OCC2C(=C)C(Cl)=C12 | 8.0 ± 0.7 |